Isomers, calculated energies in kJ/mol (gas phase, no zero-point energy; best shapes found; ±2 kJ/mol)

NC/C(OBCO)=C1/C=CC1 < C=CC=C=C(CN)OBCO < NC[C@@H]1OB(CO)[C@@H]2C=C1C2
0, 19, 52

C=C(N)C#CCC#CC < C=C=C1C/C1=C\C(=C)N < C=C1[C-]=C(CC#CC)[NH2+]1
0, 41, 242

CC1=C[C@@H](N)N[C@@H]1O ≈ C/C(=C/C(=N)N)CO < C/C(C=C(N)N)=C/O < C/C(C=O)=C/C(N)N < C[C@@H](C=O)[C@H]1N[C@@H]1N
0, 0, 11, 36, 84

C[C@@H]1O[C@@H](N)SS1 < CC(OC=N)SS < C=COC(N)SS
0, 22, 81

C=C/N=C\C(C)Cl < C=C=NCC(C)Cl < C=C1N[C@@H]1[C@H](C)Cl < C=[C-]/[NH+]=C\C(C)Cl
0, 13, 67, 189

CCC=C=[N+]=C=C(C)[O-] < CCC#CN=C=COC < CCC=C=NC#COC
0, 65, 82

CC/N=C(\F)C(C)=N < C=C(N)/C(F)=N/CC < [CH-]=C([NH3+])/C(F)=N/CC
0, 6, 297

CCC1C=C(C)C(=S)CC1 < CC1=C(S)[C@@H](C)[C@@H]2CC[C@H]12 < C/C=C/CC/C=C(\C)C=S < C/C=C\CC/C=C(\C)C=S < CC[C@@H]1CC[C@@H]1C(C)=C=S
0, 49, 105, 106, 144

CC(=N)C(C)[SiH2]Cl < C[C@@H]1N[SiH2][C@@]1(C)Cl < C/C(Cl)=C(/C)N[SiH3] < CC(=N)C(C)([SiH3])Cl < C=C(N)C(C)([SiH3])Cl < CC(=[NH2+])C(C)([SiH2-])Cl
0, 113, 119, 160, 175, 289

C=C/C=C(/C)C(=C)CN < C=C=C/C(C)=C(/C)CN < C#C/C=C(\C)C(C)CN < C=C=C[C@@H](C)[C@@]1(C)CN1 < CC1=CC1(C)/C(C)=C/N ≈ C=C1[CH-]C(C)=C(C)C[NH2+]1
0, 51, 52, 99, 110, 110